Isomers, calculated energies in kJ/mol (gas phase, electronic energies; best shapes found)

isomer,energy
C=C1NBC=C1C,0
CC1=CBN=C1C,123 ± 2
C=C1[C@@H]2BN[C@]12C,234 ± 2

---

isomer,energy
CC1(C)CCSC1,0
CCC1(C)CSC1,69 ± 2
C/C=C(/C)CSC,76 ± 2
C=C(CC)CSC,82 ± 2

---

isomer,energy
C/C=C1\O[C@@H](C)CS[C@@H]1O,0
C/C=C(/C=O)OC(C)CS,27 ± 3
CC/C(=C\O)OC(C)C=S,85 ± 3

---

isomer,energy
CC(=O)/C(O)=C(/[O-])O,0
C=C([O-])C(O)C(=O)O,88 ± 1
CC(=O)C([O-])C(=O)O,123 ± 1
CC(=O)[C@@H]1O[C@@]1([O-])O,163 ± 1

---

isomer,energy
C=C([O-])C(O)C(C)C,0
CC(=O)C([O-])C(C)C,40 ± 1
C/C([O-])=C(\O)C(C)C,63 ± 1
CC(=O)O[CH-]C(C)C,152 ± 1
CC(=O)C(O)[C-](C)C,161 ± 1

---

isomer,energy
N/C=C(\[O-])CO,0
NCC(=O)C[O-],30 ± 2
NC/C([O-])=C\O,48 ± 2
N/C=C(/O)C[O-],100 ± 2